Lowest calculated barriers found (electronic energies, gas phase; products apart; ±3 kJ/mol)

Reactions of CCCOCC(N)([SiH3])CC

| product | reaction energy (kJ/mol) | barrier (kJ/mol) |
|---|---|---|
| C=C(N)CC.CCCO[SiH3] | -62 | 172 |
| C=CC.CCC(N)([SiH3])CO | 70 | 309 |
| CCCO/C=C(/[SiH3])CC.N | 31 | 314 |
| CCCOC[SiH2]C(N)CC | -1 | 394 |